Loss of methanol, calculated (electronic energies, gas phase; products apart; closed-shell steps only; machine-learned potential, ±0.6 kcal/mol)

reaction energy in kcal/mol
C#CC(=C=O)C(Cl)(CC)OC → C#CC(=C=O)/C(Cl)=C/C.CO: 19
COC(=N)N(C)N → CN(N)C#N.CO: 24
CC#CC/C(=N\[SiH2]N)OC → CC#CC=C=N[SiH2]N.CO: 32
CCCC(C)(OC)C(C)C → C=C(CCC)C(C)C.CO: 17
CCCC(=N)C(O)OC → CCCC(=N)C=O.CO: 15
COC(O)(OP)C(O)=S → CO.O=C(OP)C(O)=S: 6